Calculated barriers (gas phase, no zero-point energy; closed-shell steps only; machine-learned potential, ±3 kJ/mol)

**CN(C[Si](C)(C)C)N=O**

| product | barrier (kJ/mol) |
|---|---|
| C/N=C/[Si](C)(C)C.N=O | 249 |
| C/N=C\[Si](C)(C)C.N=O | 256 |
| CNC[Si](C)(C)CN=O | 326 |
| CC[Si](C)(C)N(C)N=O | 364 |